Hydrogen transfer between molecules, calculated barrier (gas phase, electronic energies; relative to separate molecules; from a machine-learned potential)

(barrier; kJ/mol)
C1OC2PN12.O=C=C=C=C=S | C1OC2P=[N+]12.[O-]C=C=C=C=S | 96 ± 9
C1OC2PN12.O=C=C=C=C=S | C1OC2P=[N+]12.O=C=CC#C[S-] | 57 ± 9
BrC1N=NCO1.C/C=C(\S)CBr | BrC1N=[NH+]CO1.C/C=C(\[S-])CBr | 86 ± 4
C1OC2PN12.O=C=C=C=C=S | C1OC2P=[N+]12.[O-]C#CC=C=S | 89 ± 9